Easiest computed reactions found for COC(=O)C1C=CCC1, by partner (electronic energies, gas phase; relative to separate molecules; closed-shell steps only; from a machine-learned potential)

| partner | products | barrier (kJ/mol) | reaction energy (kJ/mol) |
|---|---|---|---|
| methylborane | CB[C@H]1CCC[C@@H]1C(=O)OC | -17 ± 3 | -131 ± 3 |
| hydrogen bromide | CO[C@](O)(Br)[C@H]1C=CCC1 | 67 ± 3 | 8 ± 3 |
| hydrazoic acid | COC(=O)[C@H]1CC[C@H]2N=NN[C@H]21 | 76 ± 4 | -116 ± 4 |
| phosphaethene | COC(=O)C1=CC(PC)CC1 | 83 ± 3 | -132 ± 3 |
| formonitrile oxide | CO[C@]1([C@@H]2C=CCC2)OC=NO1 | 89 ± 4 | -106 ± 4 |
| hydrogen fluoride | CO[C@](O)(F)[C@@H]1C=CCC1 | 132 ± 3 | 8 ± 3 |
| methanol | COC(O)(OC)C1C=CCC1 | 160 ± 2 | 4 ± 2 |
| methylamine | CN[C@](O)(OC)[C@H]1C=CCC1 | 168 ± 3 | 15 ± 3 |
| formic acid | COC(=O)[C@H]1CC=C[C@@H]1C(O)O | 172 ± 2 | -20 ± 2 |
| boron trifluoride | COC(=O)[C@]1(F)CC[C@@H](B(F)F)C1 | 238 ± 4 | 80 ± 4 |
| trimethylamine | CO[C@](O)(CN(C)C)[C@@H]1C=CCC1 | 356 ± 4 | -2 ± 4 |